Loss of methane, calculated (electronic energies, gas phase; products apart, ions in contact; closed-shell steps only; from a machine-learned potential)

(reaction energy, barrier; kJ/mol)
C/[O+]=C/Br | C.[O+]#CBr | 55 ± 1 | 279 ± 1
C/C(=N/O)C(C)(C)SS | C.C/C(N=O)=C(\C)SS | 126 ± 3 | 315 ± 3
C[C@H](C(=O)[Si@@](C)(N)O)[SiH](C)C | C.CC(C(=O)[Si](N)=O)[SiH](C)C | 143 ± 3 | 286 ± 3
CC(=O)NC(=O)CC(=O)N(C)C | C.CN(C)C(=O)CC(=O)N=C=O | 85 ± 4 | 385 ± 4
COCC(=O)CC(=O)OC(F)(F)F | C.O=CC(=O)CC(=O)OC(F)(F)F | 19 ± 4 | 369 ± 9
CC1=CCN(C)C1(C)S | C.Cc1ccn(C)c1S | -10 ± 3 | 270 ± 3